Easiest reactions found, calculated (electronic energies, gas phase; reactants and products apart; closed-shell steps only; machine-learned potential)

{
  "reactant": "NBCN=O",
  "reactions_kcal_mol": [
    {
      "product": "C=[N+]([O-])BN",
      "barrier": 20.9,
      "reaction_energy": -16.6,
      "error": 0.3,
      "type": "[1,2] shift of a group"
    },
    {
      "product": "C=NOBN",
      "barrier": 23.1,
      "reaction_energy": -37.1,
      "error": 0.4,
      "type": "[1,3] shift of a group"
    },
    {
      "product": "B=N.C=NO",
      "barrier": 40.5,
      "reaction_energy": 23.0,
      "error": 0.4
    },
    {
      "product": "NB/C=N\\O",
      "barrier": 50.3,
      "reaction_energy": -14.4,
      "error": 0.4,
      "type": "[1,3] hydrogen shift"
    },
    {
      "product": "[NH2+]=BCN[O-]",
      "barrier": 60.0,
      "reaction_energy": 50.4,
      "error": 2.0,
      "type": "[1,3] hydrogen shift"
    },
    {
      "product": "NB/C=[NH+]/[O-]",
      "barrier": 64.8,
      "reaction_energy": -9.4,
      "error": 0.3
    }
  ]
}
{
  "reactant": "CNC(Cl)N=O.[O-]C12C#S1=[N+]2Br",
  "reactions_kcal_mol": [
    {
      "product": "CN[C@](Cl)(N=O)[C@H]1SN(Br)C1=O",
      "barrier": 7.4,
      "reaction_energy": -74.9,
      "error": 0.9
    }
  ]
}
{
  "reactant": "C/N=C(\\C)[SiH2]CN(C)O",
  "reactions_kcal_mol": [
    {
      "product": "C/N=C(\\C)[SiH2]O.C=NC",
      "barrier": 31.6,
      "reaction_energy": -44.5,
      "error": 0.6
    },
    {
      "product": "C/N=C/[SiH2]/C(C)=N/C.O",
      "barrier": 59.8,
      "reaction_energy": -18.3,
      "error": 0.6,
      "type": "loss of water"
    },
    {
      "product": "C/N=C(\\C)[SiH2]ON(C)C",
      "barrier": 79.1,
      "reaction_energy": -22.1,
      "error": 0.7
    },
    {
      "product": "C.C/N=C(\\C)[SiH2]CN=O",
      "barrier": 108.3,
      "reaction_energy": 18.4,
      "error": 0.6,
      "type": "loss of methane"
    }
  ]
}
{
  "reactant": "C1OOSCS1.N=C(N)CCS",
  "reactions_kcal_mol": [
    {
      "product": "N=C(N)CCSS(=O)CSCO",
      "barrier": 5.8,
      "reaction_energy": -69.4,
      "error": 2.2
    }
  ]
}
{
  "reactant": "OCC1=CCCC=N1",
  "reactions_kcal_mol": [
    {
      "product": "OCC1=NC=CCC1",
      "barrier": 43.3,
      "reaction_energy": -3.5,
      "error": 0.6,
      "type": "[1,5] hydrogen shift"
    },
    {
      "product": "OCC1=NCCC=C1",
      "barrier": 44.2,
      "reaction_energy": -3.0,
      "error": 0.6,
      "type": "[1,5] hydrogen shift"
    },
    {
      "product": "C=C/N=C(\\C=C)CO",
      "barrier": 47.7,
      "reaction_energy": 18.5,
      "error": 0.6,
      "type": "ring opening"
    },
    {
      "product": "OCC1=NC[C@H]2C[C@@H]12",
      "barrier": 65.2,
      "reaction_energy": 6.0,
      "error": 0.6
    },
    {
      "product": "C1=NC2(CCC1)CO2",
      "barrier": 68.2,
      "reaction_energy": 10.6,
      "error": 0.6
    },
    {
      "product": "OC[C@H]1[C@@H]2CC=CN12",
      "barrier": 74.4,
      "reaction_energy": 20.0,
      "error": 0.6
    },
    {
      "product": "C1=CN=CCC1.C=O",
      "barrier": 110.6,
      "reaction_energy": 23.1,
      "error": 0.6,
      "type": "loss of formaldehyde"
    }
  ]
}
{
  "reactant": "CN/C=C(\\Br)C(C)C",
  "reactions_kcal_mol": [
    {
      "product": "Br.CNC=C=C(C)C",
      "barrier": 60.5,
      "reaction_energy": 33.7,
      "error": 0.6,
      "type": "loss of hydrogen bromide"
    }
  ]
}